Computed reactions and barriers (electronic energies, gas phase; products apart; from a machine-learned potential)

CC1=C[C:1]([CH3:2])([F:3])CC1 → CC1=C[C:1](=[CH2:2])CC1.[FH:3] (loss of hydrogen fluoride): broken C1-F3, C2-H4; formed F3-H4; barrier 50.5 ± 0.6 kcal/mol   energy change +14.2 ± 0.6 kcal/mol

CC1=C[C:1](C)([F:2])[CH2:3]C1 → CC1=C[C:1](C)=[CH:3]C1.[FH:2] (loss of hydrogen fluoride): broken C1-F2, C3-H4; formed F2-H4; barrier 51.2 ± 0.6 kcal/mol   energy change +12.6 ± 0.6 kcal/mol

CC1=C[C:1](F)([CH3:2])C[CH2:3]1 → CC1=[CH:3]C[C:1](F)=C1.[CH4:2] (loss of methane): broken C1-C2, C3-H4; formed C2-H4; barrier 82.3 ± 0.6 kcal/mol   energy change +23.6 ± 0.6 kcal/mol

CC1(F)C[CH2:3][C:1](C)=[CH:2]1 → CC(F)(C[CH3:3])[C:2]#[C:1]C (rearrangement): broken C1-C3, C2-H4; formed C3-H4; barrier 109.7 ± 0.6 kcal/mol   energy change +30.9 ± 0.6 kcal/mol


CC[PH:1][C:2](F)=[C:3](C)C → CC[P:1]1[CH:2](F)[C:3]1(C)C (rearrangement): broken P1-H4; formed P1-C3, C2-H4; barrier 54.8 ± 2.1 kcal/mol   energy change +3.5 ± 0.6 kcal/mol

C[C:4](C)=C(F)[PH:3][CH2:2][CH3:1] → C[CH:4](C)C(F)=[PH:3].[CH2:1]=[CH2:2] (loss of ethylene): broken C1-H5, C2-P3; formed C4-H5; barrier 55.7 ± 0.6 kcal/mol   energy change +30.4 ± 0.6 kcal/mol

CC[PH:1][C:2](=C(C)C)[F:3] → CC[P:1]=[C:2]=C(C)C.[FH:3] (loss of hydrogen fluoride): broken P1-H4, C2-F3; formed F3-H4; barrier 60.8 ± 0.6 kcal/mol   energy change +18.8 ± 0.6 kcal/mol

CC(C)=C(F)[PH:3][CH2:2][CH3:1] → CC(C)=C(F)[P:3]=[CH2:2].[CH4:1] (loss of methane): broken C1-C2, P3-H4; formed C1-H4; barrier 91.2 ± 2.1 kcal/mol   energy change +19.2 ± 0.6 kcal/mol